Lowest calculated barriers found (gas phase, electronic energies; products apart; from a machine-learned potential, ±3 kJ/mol)

# C=NC(=S)C#CCC=O

| product | reaction energy (kJ/mol) | barrier (kJ/mol) | kind |
|---|---|---|---|
| C#N.O=CCC=C=C=S | 29 | 211 | loss of hydrogen cyanide |
| C=NC1=C=C(CC=O)S1 | 226 | 230 | ring closure (ring of 4) |
| C=NC(=S)c1ccco1 | -156 | 238 |  |
| O=CCC1=C2SC2=NC1 | 93 | 245 |  |
| CN1C(=S)C1=C=CC=O | 98 | 250 |  |
| C=NC(=S)C1=C=CCO1 | 155 | 271 |  |
| C=NC1=C=CCC(=O)S1 | -14 | 329 |  |

# CN(C)C(N)(O)C(=N)C=O

| product | reaction energy (kJ/mol) | barrier (kJ/mol) | kind |
|---|---|---|---|
| CNC.N=C(C=O)C(N)=O | -2 | 143 | loss of dimethylamine |
| CN(C)C(N)(O)[C]N.[C-]#[O+] | 144 | 265 | loss of carbon monoxide |

# CC(=O)S[C@@]1(F)C[C@@H]1O

| product | reaction energy (kJ/mol) | barrier (kJ/mol) | kind |
|---|---|---|---|
| CC(=S)OC/C(F)=C/O | 2 | 205 |  |
| CC(=O)C(O)CC(F)=S | -64 | 217 |  |
| CC(=O)S[C]CC=O.F | 181 | 248 | loss of hydrogen fluoride |
| CC(O)=S.OC1C=C1F | 207 | 266 |  |
| CC(O)=S.OC1=C(F)C1 | 233 | 298 |  |
| CC(=O)SC1(F)C=C1.O | 127 | 304 | loss of water |